Computed reactions, easiest found (electronic energies, gas phase; products apart; machine-learned potential, ±0.7 kcal/mol)

From C=C[C@@](C)(S)[C@@](C)(S)NC
  C=C[C@@](C)(S)[C@@](C)([S-])[NH2+]C   activation energy 29.0 kcal/mol, reaction energy +13.6 kcal/mol
  C/C=C(/C)S.C/N=C(\C)S   activation energy 49.5 kcal/mol, reaction energy +9.4 kcal/mol
  C=CC(C)=S.CNC(C)S   activation energy 72.0 kcal/mol, reaction energy +16.2 kcal/mol

* * *

From CN[C@@]1(N)SC=C1[C@H]([SiH3])Cl
  CN/C(N)=C(\C=S)C([SiH3])Cl   activation energy 3.9 kcal/mol, reaction energy -21.9 kcal/mol